Computed activation energies (gas phase, no zero-point energy; relative to separate molecules; closed-shell steps only; machine-learned potential)

{
 "reactant": "C/C=C(\\SCF)C(N)NN",
 "reactions_kcal_mol": [
  {
   "product": "CC/C(=[S+]/CF)C(N)N[NH-]",
   "barrier": 50.4,
   "error": 0.7,
   "type": "[1,5] hydrogen shift"
  },
  {
   "product": "C=CC(=S)C(N)NN.CF",
   "barrier": 70.9,
   "error": 0.7,
   "type": "loss of fluoromethane"
  },
  {
   "product": "CC=C=C(N)NN.FCS",
   "barrier": 88.2,
   "error": 0.7
  },
  {
   "product": "C/C=C\\SCF.N=CNN",
   "barrier": 97.6,
   "error": 2.1
  }
 ]
}

{
 "reactant": "C#CN=N.Cc1cncs1",
 "reactions_kcal_mol": [
  {
   "product": "Cc1c[n+](C=C=N[NH-])cs1",
   "barrier": 18.1,
   "error": 0.7,
   "type": "addition"
  },
  {
   "product": "CC1=[S+]C(C=C=N[NH-])N=C1",
   "barrier": 26.4,
   "error": 0.7,
   "type": "addition"
  },
  {
   "product": "C[C@]12C=C=NN[C@H]1N=CS2",
   "barrier": 29.1,
   "error": 0.7,
   "type": "[4+2] cycloaddition"
  },
  {
   "product": "C[C@]12NN=C=C[C@H]1N=CS2",
   "barrier": 30.3,
   "error": 0.7,
   "type": "[4+2] cycloaddition"
  }
 ]
}

{
 "reactant": "C/N=C1/CON(C)CO1",
 "reactions_kcal_mol": [
  {
   "product": "C=NCO/C(CO)=N\\C",
   "barrier": 58.1,
   "error": 0.6
  },
  {
   "product": "C[N-]C1=CO[NH+](C)CO1",
   "barrier": 66.7,
   "error": 0.7,
   "type": "hydrogen shift"
  },
  {
   "product": "CNC1=CON(C)CO1",
   "barrier": 67.5,
   "error": 0.6,
   "type": "[1,3] hydrogen shift"
  },
  {
   "product": "CN=C=CON(C)CO",
   "barrier": 77.8,
   "error": 0.6
  },
  {
   "product": "C/N=C1/COC(NC)O1",
   "barrier": 78.5,
   "error": 0.7
  }
 ]
}

{
 "reactant": "CO[C@](Cl)(CCl)[C@](C)(N)C=O",
 "reactions_kcal_mol": [
  {
   "product": "CO/C(=C/Cl)C(C)(N)C=O.Cl",
   "barrier": 45.7,
   "error": 0.8,
   "type": "loss of hydrogen chloride"
  },
  {
   "product": "C/C(N)=C/O.CO/C(Cl)=C/Cl",
   "barrier": 70.3,
   "error": 0.8
  },
  {
   "product": "CC(N)(C=O)C(=O)CCl.CCl",
   "barrier": 82.8,
   "error": 0.8,
   "type": "loss of chloromethane"
  },
  {
   "product": "CC(=N)C=O.COC(Cl)CCl",
   "barrier": 101.1,
   "error": 0.8
  }
 ]
}

{
 "reactant": "C[C@H](SF)C1=NC(=O)C[C@H]1N",
 "reactions_kcal_mol": [
  {
   "product": "CC(=S)C1=NC(=O)CC1N.F",
   "barrier": 54.1,
   "error": 0.8,
   "type": "loss of hydrogen fluoride"
  },
  {
   "product": "CC(=O)/N=C(\\C=N)C(C)SF",
   "barrier": 104.6,
   "error": 0.8
  }
 ]
}

{
 "reactant": "CCC(=O)/C(Br)=N\\N",
 "reactions_kcal_mol": [
  {
   "product": "CC/C(O)=C(\\Br)N=N",
   "barrier": 13.1,
   "error": 0.6,
   "type": "[1,5] hydrogen shift"
  },
  {
   "product": "C/C=C(\\[O-])C(Br)N=[NH2+]",
   "barrier": 72.5,
   "error": 0.6,
   "type": "[1,3] hydrogen shift"
  }
 ]
}

{
 "reactant": "N#CN=C=CN.O=C1OC1(Cl)Cl",
 "reactions_kcal_mol": [
  {
   "product": "N#C/N=C(/C=N)C1(O)OC1(Cl)Cl",
   "barrier": 20.9,
   "error": 0.8,
   "type": "addition"
  }
 ]
}

{
 "reactant": "CCOC1=CCO1",
 "reactions_kcal_mol": [
  {
   "product": "C=CC(=O)OCC",
   "barrier": 22.9,
   "error": 0.3,
   "type": "ring opening"
  },
  {
   "product": "C=C.O=C1CCO1",
   "barrier": 38.4,
   "error": 0.3,
   "type": "loss of ethylene"
  },
  {
   "product": "C=C.OC1=CCO1",
   "barrier": 67.6,
   "error": 0.3,
   "type": "loss of ethylene"
  },
  {
   "product": "C#COCC.C=O",
   "barrier": 68.5,
   "error": 0.3,
   "type": "retro-[2+2] cycloaddition"
  }
 ]
}